Loss of methanol: 10 computed examples (gas phase, electronic energies; products apart; closed-shell steps only; machine-learned potential, ±0.6 kcal/mol)

barrier, reaction energy in kcal/mol
C=C=C(COC)C(C)(Cl)CC → C#CC(=C)C(C)(Cl)CC.CO: 64, 16
COC(=O)C(F)=C1CC1 → CO.O=C=C(F)C1=CC1: 74, 65
COC([SiH3])=S → CO.[SiH2]=C=S: 76, 48
CCSC(O)(CO)N(P)OC → CCSC(O)(CO)N=P.CO: 48, -16
C=CNC(C)(OC)OC → C=CNC(=C)OC.CO: 56, 22
CNOC(=N)C(O)(F)OC → CNOC(=N)C(=O)F.CO: 49, 14
CC[C@H]1[C@H](C)N(OC)[C@@H]1F → CC[C@@H]1C(F)=N[C@H]1C.CO: 67, -16
CO[C@H](O)S[C@@H](C)N → CC(N)SC=O.CO: 44, 2
C=C(O)[C@](C)(O)[C@H](C)OC → C=CC(C)(O)C(=C)O.CO: 73, 21
C/C=C\C(C=O)OC → CC=C=CC=O.CO: 77, 21